Calculated relative energies of isomers, kcal/mol (gas phase, no zero-point energy; best shapes found; from a machine-learned potential, ±0.6 kcal/mol)

isomer,energy
C[C@H]1COC(=O)C[C@@H]1F,0.0
CC(/C=C/C(=O)F)CO,11.7
OC[C@@H]1CC(O)=C[C@@H]1F,18.2
C[C@@H](CO)[C@@H](F)C=C=O,30.4

---

isomer,energy
C=C(C)C1=NC(F)CC1,0.0
C=C(C)C(=C)/N=C(\C)F,13.8
C=C(F)/N=C(\C)C(=C)C,20.4

---

isomer,energy
CCC(C)C(=N)C(F)F,0.0
C[C@@H]1C[C@]1(N)C(C)(F)F,4.9
C[C@@H]1[C@H](C)[C@@]1(N)C(F)F,7.2
CCC(C)C(N)=C(F)F,8.3
CC[C@@H](C)[C@H]1NC1(F)F,14.9

---

isomer,energy
CC1=CSC(N)(S)CC1,0.0
CC(C=S)CCC(N)=S,0.9
C/C(=C/S)CCC(N)=S,0.9
C/C(=C/S)CCC(=N)S,12.5
CC(C=S)CCC(=N)S,14.0
C/C(=C/S)C/C=C(/N)S,18.2
CC1=CSC([NH3+])([S-])CC1,22.8
CC1[CH-][S+]2SC2(N)CC1,25.3

---

isomer,energy
O=CC1(F)CCCN1,0.0
CCC/N=C(\F)C=O,11.9
N=C(C=O)CCCF,12.0
C=NC(F)(C=O)CC,15.3
C=CCN/C(F)=C\O,30.6
O[C@@H]1N2CCC[C@]12F,59.7

---

isomer,energy
C=C[C@@]1(C)SC(=C)C[C@H]1NO,0.0
C[C@@]12CCCC(=C[C@H]1NO)S2,16.8
C=C[C@@]1(C)SC(=C)C[C@H]1[NH2+][O-],19.6

---

isomer,energy
C/C=N\NCC(=O)O,0.0
OC1(O)CC=NNC1,2.4
C=CNNCC(=O)O,8.5
OC1(O)CC=[NH+][N-]C1,23.0
OC1(O)C[C]NNC1,42.1

---

isomer,energy
NC1=CN=C(C(=O)F)SCC1,0.0
NC1(F)C=NC(=C=O)SCC1,22.0
N=C1CCSC(=C=O)N(F)C1,64.8
NC1=CN(F)C(=C=O)SCC1,71.3

---

isomer,energy
CC/C(C#N)=C(/C)C(=O)Cl,0.0
C=C(C#N)C(C)(C)C(=O)Cl,2.6
C=C(C#N)/C(C)=C(/Cl)OC,28.4
COC1(Cl)CC(C#N)=C1C,29.4

---

isomer,energy
CCC(C=O)CN,0.0
NCCCCC=O,0.5
NC[C@@H]1CC[C@H]1O,11.2